Computed activation energies (electronic energies, gas phase; relative to separate molecules; closed-shell steps only)

reactant: C=[N+](C)[O-].CSC(=O)CS(C)=O
product: CS/C([O-])=C/[S+](C)OCN(C)O
barrier: 17 ± 1 kcal/mol

reactant: C=[N+](C)[O-].CSC(=O)CS(C)=O
product: C=[N+](C)OC.CSC(=O)CS[O-]
barrier: 56 ± 2 kcal/mol

---

reactant: C=[N+](C)[O-].CSC(=O)CC1CCC1
product: CSCN(C)OC(=O)CC1CCC1
barrier: 22 ± 1 kcal/mol

reactant: C=[N+](C)[O-].CSC(=O)CC1CCC1
product: C=[N+]([CH2-])OC(=O)CC1CCC1.CS
barrier: 51 ± 1 kcal/mol

---

reactant: C=[N+](C)[O-].CSC(=O)CC1CC1
product: CS/C(=C\C1CC1)OCN(C)O
barrier: 33 ± 1 kcal/mol

reactant: C=[N+](C)[O-].CSC(=O)CC1CC1
product: CON(C)CSC(=O)CC1CC1
barrier: 64 ± 1 kcal/mol

reactant: C=[N+](C)[O-].CSC(=O)CC1CC1
product: C=NC.CS(=O)C(=O)CC1CC1
barrier: 93 ± 2 kcal/mol

---

reactant: C=[N+](C)[O-].CSC(=O)CCCl
product: CSC(=O)CCON(C)CCl
barrier: 41 ± 1 kcal/mol

reactant: C=[N+](C)[O-].CSC(=O)CCCl
product: C=NC.CS(=O)C(=O)CCCl
barrier: 47 ± 1 kcal/mol

reactant: C=[N+](C)[O-].CSC(=O)CCCl
product: CSC(=O)CC(Cl)CN(C)O
barrier: 47 ± 1 kcal/mol

reactant: C=[N+](C)[O-].CSC(=O)CCCl
product: CSC(=O)ON(C)CCCCl
barrier: 68 ± 1 kcal/mol

---

reactant: C=[N+](C)[O-].CSC(=O)CC(C)(C)C
product: CSCN(C)OC(=O)CC(C)(C)C
barrier: 22 ± 1 kcal/mol

---

reactant: C=[N+](C)[O-].COC(=O)CC(=O)SC
product: COC(=O)CC(=O)SCCN(C)O
barrier: 40 ± 1 kcal/mol

reactant: C=[N+](C)[O-].COC(=O)CC(=O)SC
product: C=NC.COC(=O)CC(=O)OSC
barrier: 45 ± 1 kcal/mol

reactant: C=[N+](C)[O-].COC(=O)CC(=O)SC
product: COC(=O)CC(=O)SCN(C)OC
barrier: 63 ± 1 kcal/mol

---

reactant: C=[N+](C)[O-].COCC(=O)SC
product: COCC(=O)ON(C)CSC
barrier: 23 ± 1 kcal/mol

reactant: C=[N+](C)[O-].COCC(=O)SC
product: C=NC.COCC(=O)S(C)=O
barrier: 49 ± 1 kcal/mol

reactant: C=[N+](C)[O-].COCC(=O)SC
product: COCC(=S)OCN(C)OC
barrier: 68 ± 1 kcal/mol

---

reactant: C=[N+](C)[O-].CSC(=O)C[SiH3]
product: C=C(OCN(C)O[SiH3])SC
barrier: 19 ± 1 kcal/mol

reactant: C=[N+](C)[O-].CSC(=O)C[SiH3]
product: CON(C)CSC(=O)C[SiH3]
barrier: 65 ± 1 kcal/mol

---

reactant: C=[N+](C)[O-].COCCC(=O)SC
product: C=NC.COCCC(=O)S(C)=O
barrier: 51 ± 1 kcal/mol

reactant: C=[N+](C)[O-].COCCC(=O)SC
product: C=NC.COCCOC(=O)SC
barrier: 62 ± 1 kcal/mol

reactant: C=[N+](C)[O-].COCCC(=O)SC
product: COCON(C)CCC(=O)SC
barrier: 73 ± 1 kcal/mol

---

reactant: C=[N+](C)[O-].CSC(=O)CCC#N
product: CON(C)COC(=S)CCC#N
barrier: 68 ± 1 kcal/mol

---

reactant: C=[N+](C)[O-].CSC(=O)CB(O)O
product: CON(C)CSC(=O)CB(O)O
barrier: 65 ± 1 kcal/mol

---

reactant: C=[N+](C)[O-].CCC(=O)SC
product: CSC(=O)CCCN(C)O
barrier: 45 ± 1 kcal/mol

reactant: C=[N+](C)[O-].CCC(=O)SC
product: CCC(=O)SCN(C)OC
barrier: 64 ± 1 kcal/mol